Loss of acetone, calculated barrier and reaction energy (gas phase, no zero-point energy; products apart; closed-shell steps only; from a machine-learned potential, ±2 kJ/mol)

barrier, reaction energy in kJ/mol
C=CCC(O)OC(=C)C | C=C/C=C\O.CC(C)=O | 208 | 22
C=CONC(C)(C)O | C=CON.CC(C)=O | 195 | 59
C=C(C)OC(C)CS | C=CCS.CC(C)=O | 207 | 33
C=CCC(O)OC(=C)C | C=CCC=O.CC(C)=O | 135 | 8
C=C(C)OC(C)CS | C/C=C/S.CC(C)=O | 205 | 24
C=C(C)OC(C)CS | C/C=C\S.CC(C)=O | 205 | 22